Isomers, calculated energies in kJ/mol (electronic energies, gas phase; best shapes found; ±2 kJ/mol)

C=C(C)NC(=O)F  0
CC1=NC(F)OC1  57
C=C1COC(F)N1  87
CC(C=O)/N=C\F  109
CC(C=O)/N=C/F  113
CC(=C/O)/N=C\F  113

---

C[C@@H]1C(CF)=NCC[C@H]1[SiH3]  0
CN1CCC([SiH3])C=C1CF  32
C=CN(C)C(/C=C/[SiH3])CF  125
C=[N+]1CCC([SiH3])C[C-]1CF  152
[CH2-][NH+]1CCC([SiH3])C=C1CF  296